Loss of hydrogen fluoride: 15 computed examples (electronic energies, gas phase; products apart; closed-shell steps only; machine-learned potential)

barrier, reaction energy in kJ/mol
CC[SiH](C)F → C[SiH]1CC1.F: 366 ± 2, +316 ± 1
CC(F)(CO)C1=C(S)NCO1 → C=C(CO)C1=C(S)NCO1.F: 243 ± 3, +57 ± 3
N#CC(=O)CC(=O)F → F.N#CC(=O)C=C=O: 248 ± 2, +85 ± 2
C=C[C@@](C)(F)[C@H](C)C(C)=O → C=CC(=C)C(C)C(C)=O.F: 239 ± 3, +52 ± 3
CNOSCOF → CNOSC=O.F: 101 ± 2, -334 ± 2
C[C@@H](Cl)C[C@H](F)/N=C/CN → CC(Cl)/C=C/N=C/CN.F: 218 ± 3, +70 ± 3
CCCN1CCC(F)C1 → CCCN1CC=CC1.F: 255 ± 3, +63 ± 3
OC1CC(F)(F)O1 → F.OC1C=C(F)O1: 279 ± 2, +151 ± 2
C[C@@H]1[C@@H](Cl)O[C@]1(N)F → C[C@H]1C(=N)O[C@@H]1Cl.F: 166 ± 2, +51 ± 2
C=[NH+][B-](F)(F)F → C=NB(F)F.F: 190 ± 2, +184 ± 2
C=C1C=NCC(F)O1 → C=C1C=NC=CO1.F: 241 ± 2, +60 ± 2
C[C@@]1(P)CCC[C@]1(F)Br → CC1(P)CCC=C1Br.F: 236 ± 3, +42 ± 3
O=C(F)C(S)CS → F.O=C=C(S)CS: 264 ± 2, +127 ± 2
CCC(N)(F)/C=C/O → CC/C(N)=C/C=O.F: 192 ± 3, -13 ± 2
C[C@@H](NN)[C@@](C)(F)S → CC(=S)C(C)NN.F: 188 ± 2, +45 ± 2